Calculated reactions, lowest barriers found (gas phase, electronic energies; products apart; closed-shell steps only; machine-learned potential, ±0.4 kcal/mol)

Start: CC(C)/C=N/N

| product | barrier (kcal/mol) | reaction energy (kcal/mol) |
|---|---|---|
| CC(C)C#N.N | 60.1 | -21.4 |
| CC(C)CN=N | 70.4 | +4.7 |
| CC(C)=CNN | 71.6 | +9.0 |
| C=CC.[CH]NN | 81.8 | +68.5 |
| CCC.[C-]#[N+]N | 88.9 | +34.9 |
| CC(C)=CN=N.[H][H] | 90.9 | +34.5 |